Lowest calculated barriers found (gas phase, no zero-point energy; relative to separate molecules; products apart, ions in contact; closed-shell steps only; from a machine-learned potential)

From CC[SiH](N)OC
1. C[CH-][SiH]([NH3+])OC; barrier 301 ± 2 kJ/mol, reaction energy 238 ± 2 kJ/mol  ([1,3] hydrogen shift)
2. CC[SiH]1CO1.N; barrier 303 ± 2 kJ/mol, reaction energy 245 ± 2 kJ/mol  (loss of ammonia)
3. C=O.CC[SiH2]N; barrier 316 ± 2 kJ/mol, reaction energy 223 ± 2 kJ/mol  (loss of formaldehyde)
4. CC.CO[SiH]=N; barrier 325 ± 2 kJ/mol, reaction energy 202 ± 2 kJ/mol  (loss of ethane)
5. CC[SiH]([O-])[NH2+]C; barrier 333 ± 2 kJ/mol, reaction energy 93 ± 2 kJ/mol  ([1,3] shift of a group)
6. C.CC[Si](N)=O; barrier 348 ± 2 kJ/mol, reaction energy 37 ± 2 kJ/mol  (loss of methane)
7. CO[Si]1(N)CC1.[H][H]; barrier 367 ± 2 kJ/mol, reaction energy 218 ± 2 kJ/mol  (loss of hydrogen)

From OCC(C=[OH+])C(F)F
1. C=[OH+].O/C=C/C(F)F; barrier 130 ± 2 kJ/mol, reaction energy 95 ± 2 kJ/mol  (dissociation)
2. F.OC/C(C=[OH+])=C\F; barrier 231 ± 2 kJ/mol, reaction energy 22 ± 2 kJ/mol  (loss of hydrogen fluoride)

From CC1(N)CC(CCF)=CCO1
1. CC(=N)C/C(=C\CO)CCF; barrier 235 ± 3 kJ/mol, reaction energy 53 ± 3 kJ/mol
2. C=CC1=CCOC(C)(N)C1.F; barrier 262 ± 3 kJ/mol, reaction energy 37 ± 3 kJ/mol  (loss of hydrogen fluoride)
3. C.N=C1CC(CCF)=CCO1; barrier 419 ± 3 kJ/mol, reaction energy 72 ± 3 kJ/mol  (loss of methane)

From COCCS.Fn1osoc(=S)o1
1. COCCSC1(S)OSON(F)O1; barrier 79 ± 4 kJ/mol, reaction energy -59 ± 4 kJ/mol  (addition)
2. COCCSSC1OSON(F)O1; barrier 199 ± 4 kJ/mol, reaction energy -104 ± 4 kJ/mol  (addition)
3. FN1OSOC(S)(COCCS)O1; barrier 265 ± 4 kJ/mol, reaction energy -98 ± 4 kJ/mol  (addition)

From C=C(/N=C/C)SC
1. C=C/N=C(\C)SC; barrier 248 ± 2 kJ/mol, reaction energy -23 ± 2 kJ/mol  ([1,5] hydrogen shift)
2. C=CNC(=C)SC; barrier 296 ± 2 kJ/mol, reaction energy 13 ± 2 kJ/mol  ([1,3] hydrogen shift)
3. CC(C)/N=C1/CS1; barrier 302 ± 9 kJ/mol, reaction energy 4 ± 2 kJ/mol
4. C=C1NC(C)CS1; barrier 351 ± 2 kJ/mol, reaction energy -69 ± 2 kJ/mol

From C=NC1=C=NC(F)=C(C)P1N
1. CC1=C(F)N=C2CN=C2P1N; barrier 96 ± 3 kJ/mol, reaction energy -71 ± 3 kJ/mol  (ring closure (ring of 4))
2. C=NC1(C#N)C(F)=C(C)P1N; barrier 212 ± 9 kJ/mol, reaction energy -123 ± 3 kJ/mol  ([1,3] shift of a group)
3. C=N/C(C#N)=P\N.CC#CF; barrier 213 ± 3 kJ/mol, reaction energy 110 ± 3 kJ/mol  (retro-[4+2] cycloaddition)
4. C=NC#C/N=C(/F)C(C)P=N; barrier 216 ± 4 kJ/mol, reaction energy 77 ± 3 kJ/mol
5. C[N-]C1=C=NC(F)=C(C)P1#[NH+]; barrier 242 ± 9 kJ/mol, reaction energy 122 ± 4 kJ/mol  ([1,5] hydrogen shift)
6. CC12CN=C=C(N=C1F)P2N; barrier 256 ± 3 kJ/mol, reaction energy 26 ± 3 kJ/mol

From C=C1OC(F)O1.NC([SiH3])=C=S
1. N[C@@]1([SiH3])C(=S)C[C@]12O[C@@H](F)O2; barrier 65 ± 3 kJ/mol, reaction energy -120 ± 3 kJ/mol  ([2+2] cycloaddition)
2. F[C@H]1O[C@@]2(CC([S-])=C([SiH3])[NH2+]2)O1; barrier 66 ± 3 kJ/mol, reaction energy -86 ± 3 kJ/mol  ([3+2] cycloaddition)
3. C[C@]1(NC([SiH3])=C=S)O[C@H](F)O1; barrier 226 ± 3 kJ/mol, reaction energy -131 ± 3 kJ/mol  (addition)

From NC[C@@]1(Br)O[C@H]1Br
1. NCC(Br)(Br)C=O; barrier 138 ± 2 kJ/mol, reaction energy -80 ± 2 kJ/mol
2. NCC(=O)C(Br)Br; barrier 144 ± 2 kJ/mol, reaction energy -81 ± 2 kJ/mol
3. Br.N/C=C1/OC1Br; barrier 231 ± 2 kJ/mol, reaction energy 129 ± 2 kJ/mol  (loss of hydrogen bromide)

From C[C@@H]1C[C@@H](O)[C@@]1(C)Cl
1. CC1=C(C)C(O)C1.Cl; barrier 203 ± 2 kJ/mol, reaction energy 89 ± 2 kJ/mol  (loss of hydrogen chloride)
2. C[C@@H]1C=C[C@@]1(C)Cl.O; barrier 317 ± 2 kJ/mol, reaction energy 83 ± 2 kJ/mol  (loss of water)
3. C[C@H](Cl)[C@H](C)CC=O; barrier 337 ± 2 kJ/mol, reaction energy -38 ± 2 kJ/mol
4. CC(C)C(C)(Cl)C=O; barrier 339 ± 2 kJ/mol, reaction energy -39 ± 2 kJ/mol

From OC#C[Si]1(S)CO1
1. [O-]C#C[Si]1([SH2+])CO1; barrier 117 ± 2 kJ/mol, reaction energy 93 ± 2 kJ/mol  ([1,5] hydrogen shift)
2. OC#C[Si]1([S-])C[OH+]1; barrier 123 ± 2 kJ/mol, reaction energy 46 ± 2 kJ/mol  ([1,3] hydrogen shift)
3. CO[Si](S)=C=C=O; barrier 148 ± 2 kJ/mol, reaction energy -139 ± 2 kJ/mol
4. [OH+]=C=C[Si]1([S-])CO1; barrier 185 ± 2 kJ/mol, reaction energy 117 ± 2 kJ/mol  ([1,3] hydrogen shift)
5. O=C=C[Si]1(S)CO1; barrier 253 ± 2 kJ/mol, reaction energy -132 ± 2 kJ/mol

From N#CCC([O-])/C=C/OC(F)(F)F
1. CC#N.[O-]C=C=COC(F)(F)F; barrier 139 ± 4 kJ/mol, reaction energy 42 ± 4 kJ/mol
2. N#CC(/C=C/OC(F)(F)F)C[O-]; barrier 337 ± 4 kJ/mol, reaction energy 29 ± 4 kJ/mol
3. N=C1CC(/[C-]=C/OC(F)(F)F)O1; barrier 368 ± 4 kJ/mol, reaction energy 146 ± 4 kJ/mol

From COC(O)(CCO)N=N
1. COC(=O)CCO.N=N; barrier 179 ± 3 kJ/mol, reaction energy -8 ± 3 kJ/mol
2. C=O.N/N=C(\O)CCO; barrier 182 ± 3 kJ/mol, reaction energy 9 ± 3 kJ/mol  (loss of formaldehyde)
3. CO.N#N.O[C]CCO; barrier 193 ± 3 kJ/mol, reaction energy 78 ± 3 kJ/mol
4. CO.N=NC(=O)CCO; barrier 197 ± 3 kJ/mol, reaction energy 50 ± 3 kJ/mol  (loss of methanol)
5. C=O.N/N=C(/O)CCO; barrier 201 ± 3 kJ/mol, reaction energy 22 ± 3 kJ/mol  (loss of formaldehyde)
6. C=CO.CO/C(O)=N/N; barrier 211 ± 3 kJ/mol, reaction energy 26 ± 3 kJ/mol